Hydrogen transfer between molecules, calculated barrier and reaction energy (electronic energies, gas phase; relative to separate molecules; products in contact; closed-shell steps only)

(barrier, reaction energy; kJ/mol)
CS(=O)(=O)CC(=O)O.[CH2-][S+](C)C>>CS(=O)([O-])=CC(=O)O.C[S+](C)C  7 ± 4  -57 ± 4
C=C(N)/C=C\S.CC1=C(F)C(=N)N=N1>>C=C(N)/C=C\[S-].CC1=C(F)C(=[NH2+])N=N1  42 ± 4  -22 ± 4
C=CN(C)CC.O/C=N\O>>C/C=[N+](/C)CC.[O-]/C=N\O  74 ± 3  51 ± 3
Cc1cncp1Cl.OCC=S>>CC1C=[N+]=CP1Cl.O/C=C/[S-]  141 ± 9  75 ± 9
C=C1CN=C1C.S=C1CNN1S>>CC1=C(C)[N-]C1.S=C1CN=[N+]1S  188 ± 9  146 ± 9